Addition, calculated barrier and reaction energy (electronic energies, gas phase; relative to the pair in contact; machine-learned potential)

(barrier, reaction energy; kcal/mol)
CC(C)/C=C/N(C)C.[OH-]>>CC(C)C(O)[CH-]N(C)C  27.4 ± 0.7  16.2 ± 2.1
C=[O+]C.O=C=CO>>C=[O+]CO/C=C\O  23.3 ± 0.4  -15.7 ± 0.3
O=C=Cc1ccc(Cl)cc1.[Br-]>>[O-]/C(Br)=C/c1ccc(Cl)cc1  2.0 ± 0.8  -0.1 ± 0.8
CC#[O+].O=C=CO>>CC(=O)OC=C=[OH+]  35.8 ± 0.3  14.0 ± 0.3
O=C=Cc1ccco1.[Br-]>>[O-]/C(Br)=C\c1ccco1  3.4 ± 0.6  0.2 ± 0.7
CC(=O)[O-].O=C=CCO>>CC(=O)OC([C-]=O)CO  48.1 ± 0.5  40.5 ± 0.4
CC(C)C=C=O.[Cl-]>>CC(C)/C=C(\[O-])Cl  6.5 ± 0.5  5.7 ± 0.5
CC#C/C=C/N(C)C.[OH-]>>C/[C-]=C(O)/C=C/N(C)C  21.0 ± 0.7  0.6 ± 0.7
CC(=O)O/C=C/N(C)C.[OH-]>>CC(=O)O[CH-]C(O)N(C)C  10.0 ± 0.7  2.4 ± 0.7
Cc1ccc(/C=C/N(C)C)cc1.[OH-]>>Cc1ccc([CH-]C(O)N(C)C)cc1  11.9 ± 0.9  1.3 ± 0.9